Calculated relative energies of isomers, eV (gas phase, electronic energies; best shapes found; ±0.03 eV)

CC[C@]12C[C@H](S)C[C@H]1S2 < CC[C@]1(S)C[C@@H]2S[C@@H]2C1 < CC[C@@]1(S)C=C[C@@H](S)C1
0.00, 0.25, 0.31

CS[C@@]1(C)O[C@H](N)C=C1Cl < CSC(C)(O)/C(Cl)=C\C=N < C=C(Cl)C(C)(OC=N)SC
0.00, 0.46, 0.62